Computed reactions, easiest found (electronic energies, gas phase; reactants and products apart; closed-shell steps only)

reaction, barrier, reaction energy (kcal/mol)
CC([SiH3])COCO >> C=O.CC([SiH3])CO  47.8 ± 0.5  17.9 ± 0.5
CC([SiH3])COCO >> CCCOCO[SiH3]  56.1 ± 0.5  -23.6 ± 0.5
CC([SiH3])COCO >> COCC(C)[SiH2]O  66.2 ± 0.5  -36.8 ± 0.5
N=CCC(/C=C/N)OCBr >> N=CC/C=C/CN.O=CBr  39.2 ± 0.7  11.3 ± 0.7
N=CCC(/C=C/N)OCBr >> C=CNC(N)/C=C/OCBr  49.4 ± 0.7  13.6 ± 0.7
N=CCC(/C=C/N)OCBr >> N=CCC(CC=N)OCBr  66.5 ± 0.7  0.9 ± 0.7
COC1=CC(N)N=C1 >> COC1=CN=C(N)C1  32.4 ± 0.6  -6.9 ± 0.6
COC1=CC(N)N=C1 >> COC1=CN=CC1N  55.6 ± 0.6  9.1 ± 0.6
COC1=CC(N)N=C1 >> CO/C(C=N)=C/C=N  68.1 ± 0.6  11.7 ± 0.6
C[C@](N)(NCO)[C@@H]1CO1 >> C=O.CC(N)(N)C1CO1  42.9 ± 0.6  15.3 ± 0.6
C[C@](N)(NCO)[C@@H]1CO1 >> C=N[C@](C)(N)[C@@H]1CO1.O  53.5 ± 0.6  12.3 ± 0.6
C[C@](N)(NCO)[C@@H]1CO1 >> C/C(=N\CO)C1CO1.N  53.6 ± 0.6  15.1 ± 0.6
C[C@](N)(NCO)[C@@H]1CO1 >> C/C(=N/CO)C1CO1.N  59.4 ± 0.6  13.7 ± 0.6
C[C@](N)(NCO)[C@@H]1CO1 >> CC(N)(CC=O)NCO  67.4 ± 2.1  -18.6 ± 0.6
C[C@](N)(NCO)[C@@H]1CO1 >> CC(N)([NH2+]CO)[C-]1CO1  70.9 ± 0.6  62.3 ± 0.6
NOC1=NCCCC1 >> C1CCC2(NC1)NO2  52.7 ± 0.6  10.6 ± 0.6
NOC1=NCCCC1 >> C=C.C=NC(=C)ON  74.5 ± 0.6  57.2 ± 0.6
NOC1=NCCCC1 >> C=CCCC(=N)ON  88.1 ± 0.6  16.0 ± 0.6
NOC1=NCCCC1 >> NOC1=CCCCN1  90.7 ± 0.6  12.5 ± 0.6
NOC1=NCCCC1 >> C=CCC(N=C)ON  100.0 ± 0.6  33.9 ± 0.6
NS/C(=C1\C2=C[S+]21)[C-](F)F >> NSC(C#CC=S)=C(F)F  4.8 ± 0.7  -65.5 ± 0.7
NS/C(=C1\C2=C[S+]21)[C-](F)F >> C#CC(=S)C(SN)=C(F)F  10.5 ± 2.1  -63.0 ± 0.7
CC1=C(O)C[C@H](O)[C@H](C)C1 >> C/C(O)=C(/C)CC(C)C=O  90.9 ± 0.4  13.2 ± 0.4
CC1=C(O)C[C@H](O)[C@H](C)C1 >> CC(=C=O)C[C@@H](C)[C@H](C)O  93.9 ± 0.4  18.6 ± 0.4
C=C=NN(C#CF)C(=O)CO >> N#CCC(F)=C=NC(=O)CO  15.0 ± 0.8  -67.6 ± 0.8
C=C=NN(C#CF)C(=O)CO >> C=C=NN1[C]C(F)OCC1=O  52.7 ± 0.8  -9.5 ± 0.8
C=C=NN(C#CF)C(=O)CO >> C#C/N=[N+](\[C-]=C\F)C(=O)CO  53.4 ± 0.8  19.2 ± 0.8
[O-]c1nc(/[S+]=C2\CCP2O)n[nH]1 >> O=c1[nH]nc(SC2=CCP2O)[nH]1  16.9 ± 0.8  -38.9 ± 0.8
COC(CC(=N)O)N=N >> COC(CC(N)=O)N=N  34.0 ± 0.6  -12.9 ± 0.6
COC(CC(=N)O)N=N >> COC1CC(=O)NNN1  44.2 ± 0.6  0.2 ± 0.6
COC(CC(=N)O)N=N >> C[OH+][CH-]CC(=N)O.N#N  46.9 ± 0.7  24.7 ± 0.6
COC(CC(=N)O)N=N >> COC1=NNC(N)(O)C1  52.8 ± 0.7  -18.5 ± 0.6
COC(CC(=N)O)N=N >> C=O.N=C(O)C/C=N/N  53.5 ± 0.6  7.4 ± 0.6
COC(CC(=N)O)N=N >> C=C(O)NN/N=C\OC  54.9 ± 0.7  30.2 ± 0.6
COC(CC(=N)O)N=N >> COC(CC#N)N=N.O  66.6 ± 0.6  9.2 ± 0.6
COC(CC(=N)O)N=N >> COC(C)N=N.N=C=O  88.5 ± 0.6  2.7 ± 0.6
N=C(Cl)C1(C(F)(Br)Br)CC1 >> Cl.N#CC1(C(F)(Br)Br)CC1  38.7 ± 0.7  2.4 ± 0.7
N=C(Cl)C1(C(F)(Br)Br)CC1 >> FC(Br)(Br)C1=C(Cl)NCC1  57.8 ± 0.8  -12.3 ± 0.7
N=C(Cl)C1(C(F)(Br)Br)CC1 >> N=C(Cl)[C@]1(Br)CC[C@]1(F)Br  60.2 ± 0.7  -7.9 ± 0.7
N=C(Cl)C1(C(F)(Br)Br)CC1 >> FC(Br)(Br)C1(Cl)CC1.[C-]#[NH+]  105.9 ± 0.7  31.3 ± 0.7
C#CC(C)C=C.NCP >> C#CC(C)CCPCN  52.5 ± 0.7  -27.1 ± 0.6
C#CC(C)C=C.NCP >> C#C[C@H](C)[C@@H](C)NCP  55.3 ± 0.6  -19.7 ± 0.6
C#CC(C)C=C.NCP >> C=CC(C)C(=C)NCP  69.0 ± 0.6  -38.8 ± 0.6